Loss of carbon dioxide, calculated (electronic energies, gas phase; products apart; closed-shell steps only; machine-learned potential)

reaction energy, barrier in kcal/mol
- N=C(O)CC(=O)O → C=C(N)O.O=C=O: +5.9 ± 0.5, 24.5 ± 0.5
- O=CO[C@]1(OC[SiH3])C=C[C@@H]1O → O=C=O.OC1CC=C1OC[SiH3]: -18.4 ± 0.8, 42.1 ± 0.8
- O=C=NOC(=O)O → O=C=NO.O=C=O: -5.0 ± 0.5, 43.1 ± 0.5
- O=C(O)N1CCN=N1 → C1CNN=N1.O=C=O: -1.2 ± 0.6, 44.4 ± 0.6
- O=C(O)OCPO → O=C=O.OCPO: +2.6 ± 0.5, 46.9 ± 0.5
- CC1CCCNOC1=O → CC1CCCN1.O=C=O: -41.9 ± 0.6, 57.5 ± 2.1
- N=C(O)CC(=O)O → CC(=N)O.O=C=O: -7.2 ± 0.5, 77.1 ± 0.5
- O=C(O)CC1CN=NN1 → CC1CN=NN1.O=C=O: -4.6 ± 0.6, 78.4 ± 0.6
- N=C(O)CCC(=O)O → CCC(=N)O.O=C=O: -4.8 ± 0.6, 79.2 ± 0.6